Computed reactions, easiest found (gas phase, electronic energies; relative to separate molecules)

Reactant: C=CC.C=CC=C
Product: CC1CC=CCC1
Barrier: 23.9 ± 0.3 kcal/mol
Reaction energy: -43.7 ± 0.3 kcal/mol

Reactant: C=CC.C=CC=C
Product: C=CCC(C)C=C
Barrier: 38.4 ± 0.3 kcal/mol
Reaction energy: -20.3 ± 0.3 kcal/mol

Reactant: C/C=C/S(C)=O.C=CC=C
Product: CC1CC=CCC1S(C)=O
Barrier: 24.5 ± 0.7 kcal/mol
Reaction energy: -43.6 ± 0.7 kcal/mol

Reactant: C/C=C/S(C)=O.C=CC=C
Product: C=CC1CC(C)[CH-][S+](C)O1
Barrier: 45.1 ± 0.7 kcal/mol
Reaction energy: 8.3 ± 0.7 kcal/mol

Reactant: C/C=C\CC#N.C=CC=C
Product: C[C@@H]1CC=CC[C@@H]1CC#N
Barrier: 22.7 ± 0.7 kcal/mol
Reaction energy: -45.4 ± 0.7 kcal/mol

Reactant: C=C(C)NC(C)=O.C=CC=C
Product: CC(=O)NC1(C)CC=CCC1
Barrier: 26.6 ± 0.8 kcal/mol
Reaction energy: -42.9 ± 0.8 kcal/mol

Reactant: C=C(C)NC(C)=O.C=CC=C
Product: C=CC(C)C/C(C)=N\C(C)=O
Barrier: 41.9 ± 0.8 kcal/mol
Reaction energy: -18.4 ± 0.8 kcal/mol

Reactant: C=C(C)NC(C)=O.C=CC=C
Product: C=CCCN(C(=C)C)C(C)=O
Barrier: 67.6 ± 0.8 kcal/mol
Reaction energy: -12.0 ± 0.8 kcal/mol

Reactant: C/C=C/C(N)=O.C=CC=C
Product: C=C[C@@H](C)[C@H](C=C)C(N)=O
Barrier: 35.8 ± 0.7 kcal/mol
Reaction energy: -17.7 ± 0.7 kcal/mol

Reactant: C/C=C/C(N)=O.C=CC=C
Product: C=C[C@@H]1COC(N)=C[C@@H]1C
Barrier: 35.8 ± 0.7 kcal/mol
Reaction energy: -8.1 ± 0.7 kcal/mol

Reactant: C/C=C/C(N)=O.C=CC=C
Product: C=C[C@@H]1COC(N)=C[C@H]1C
Barrier: 37.6 ± 0.7 kcal/mol
Reaction energy: -9.3 ± 0.7 kcal/mol

Reactant: C/C=C/C(N)=O.C=CC=C
Product: C/C=C/C1(N)CC=CCO1
Barrier: 43.2 ± 0.7 kcal/mol
Reaction energy: -5.3 ± 0.7 kcal/mol

Reactant: C/C=C/C(N)=O.C=CC=C
Product: C=CCCOC(=N)/C=C/C
Barrier: 44.6 ± 0.7 kcal/mol
Reaction energy: -0.3 ± 0.7 kcal/mol

Reactant: C/C=C/C(N)=O.C=CC=C
Product: C/C=C\CNC(=O)/C=C/C
Barrier: 48.5 ± 0.7 kcal/mol
Reaction energy: -16.4 ± 0.7 kcal/mol

Reactant: C/C=C/C(N)=O.C=CC=C
Product: C=CC(C)NC(=O)/C=C/C
Barrier: 66.5 ± 0.7 kcal/mol
Reaction energy: -17.7 ± 0.7 kcal/mol

Reactant: C/C=C/C(N)=O.C=CC=C
Product: C/C=C/C/C(=C\C)C(N)=O
Barrier: 73.2 ± 0.8 kcal/mol
Reaction energy: -23.4 ± 0.7 kcal/mol

Reactant: C=C(C)C(=O)O.C=CC=C
Product: CC1(C(=O)O)CC=CCC1
Barrier: 19.4 ± 0.4 kcal/mol
Reaction energy: -41.9 ± 0.4 kcal/mol

Reactant: C=C(C)C(=O)O.C=CC=C
Product: C=CC(C)CC(=C)C(=O)O
Barrier: 35.8 ± 0.4 kcal/mol
Reaction energy: -20.3 ± 0.4 kcal/mol

Reactant: C=C(C)C(=O)O.C=CC=C
Product: C=C=CCC(C)(C)C(=O)O
Barrier: 44.6 ± 0.4 kcal/mol
Reaction energy: -9.8 ± 0.4 kcal/mol

Reactant: C=C(C)C(=O)O.C=CC=C
Product: C=C=CCC(O)(O)C(=C)C
Barrier: 55.6 ± 0.4 kcal/mol
Reaction energy: 14.4 ± 0.4 kcal/mol

Reactant: C=C(C)C(=O)O.C=CC=C
Product: C=CCCOC(=O)C(=C)C
Barrier: 58.1 ± 0.4 kcal/mol
Reaction energy: -11.3 ± 0.4 kcal/mol

Reactant: C=C(C)N.C=C/C=C\OC
Product: C=CCC(CC(C)=N)OC
Barrier: 30.6 ± 0.7 kcal/mol
Reaction energy: -20.6 ± 0.7 kcal/mol

Reactant: C=C(C)N.C=C/C=C\OC
Product: C=CC(COC)CC(C)=N
Barrier: 38.7 ± 0.7 kcal/mol
Reaction energy: -20.1 ± 0.7 kcal/mol

Reactant: C=C(C)N.C=C/C=C\OC
Product: C=C(C)NC(/C=C\C)OC
Barrier: 41.7 ± 0.7 kcal/mol
Reaction energy: -16.5 ± 0.7 kcal/mol

Reactant: C/C=C/C=O.C=C/C=C/OC
Product: C/C=C/[C@@H]1CC=C[C@H](OC)O1
Barrier: 22.1 ± 0.5 kcal/mol
Reaction energy: -22.1 ± 0.4 kcal/mol

Reactant: C/C=C/C=O.C=C/C=C/OC
Product: CO/C=C/[C@@H]1COC=C[C@@H]1C
Barrier: 31.3 ± 0.5 kcal/mol
Reaction energy: -21.2 ± 0.5 kcal/mol

Reactant: C/C=C/C=O.C=C/C=C/OC
Product: C/C=C/[C@@H]1OCC=C[C@@H]1OC
Barrier: 31.3 ± 0.5 kcal/mol
Reaction energy: -13.4 ± 0.4 kcal/mol

Reactant: C/C=C/C=O.C=C/C=C/OC
Product: CO/C=C/[C@@H]1COC=C[C@H]1C
Barrier: 34.0 ± 0.4 kcal/mol
Reaction energy: -21.4 ± 0.5 kcal/mol